Computed reactant, transition state and product (gas phase, electronic energies; ±0.9 kcal/mol)

CC(C(=O)O)c1ccc(C#N)cc1 → C[C@@H]1C(=O)O[C@H]2C=C(C#N)C=C[C@@H]21

Reactant (Å):
C 0.48 1.63 -2.05
C 1.09 0.51 -1.21
C 1.34 -0.73 -2.07
O 1.18 -0.77 -3.25
O 1.78 -1.82 -1.40
C 0.26 0.18 0.00
C 0.72 0.45 1.29
C -0.05 0.15 2.40
C -1.31 -0.42 2.23
C -2.12 -0.73 3.37
N -2.77 -0.98 4.30
C -1.79 -0.70 0.95
C -1.01 -0.40 -0.16
H -0.51 1.34 -2.41
H 1.10 1.84 -2.92
H 0.38 2.53 -1.45
H 2.08 0.83 -0.87
H 1.77 -1.64 -0.45
H 1.70 0.90 1.42
H 0.31 0.36 3.40
H -2.76 -1.15 0.82
H -1.37 -0.62 -1.15

Transition state (Å), 87 kcal/mol above it:
C 0.37 1.67 -1.94
C 1.13 0.53 -1.29
C 1.21 -0.73 -2.22
O 1.71 -0.57 -3.32
O 0.72 -1.80 -1.70
C 0.51 0.03 0.00
C 0.73 0.64 1.31
C -0.05 0.31 2.37
C -1.14 -0.59 2.17
C -1.94 -0.95 3.30
N -2.58 -1.23 4.23
C -1.48 -1.09 0.92
C -0.74 -0.68 -0.20
H -0.67 1.39 -2.13
H 0.83 1.89 -2.90
H 0.37 2.57 -1.33
H 2.16 0.84 -1.09
H 1.11 -0.92 0.16
H 1.61 1.27 1.44
H 0.14 0.69 3.37
H -2.36 -1.70 0.81
H -1.13 -0.84 -1.19

Product (Å), at 30 kcal/mol:
C 0.75 1.77 -1.80
C 1.28 0.44 -1.26
C 0.80 -0.71 -2.15
O 1.21 -1.03 -3.22
O -0.24 -1.37 -1.54
C 0.70 0.00 0.08
C 0.41 0.91 1.23
C -0.48 0.47 2.14
C -1.13 -0.84 1.96
C -1.74 -1.45 3.11
N -2.22 -1.91 4.06
C -1.16 -1.44 0.76
C -0.59 -0.65 -0.36
H -0.33 1.79 -1.85
H 1.14 1.94 -2.80
H 1.08 2.59 -1.16
H 2.37 0.45 -1.27
H 1.34 -0.81 0.46
H 0.95 1.84 1.39
H -0.69 1.03 3.04
H -1.65 -2.40 0.59
H -1.32 0.12 -0.64

Changing bonds at start, saddle and product (Å; atoms numbered as listed): O5–H18 0.96, 2.10, 2.61; O5–C13 3.37, 2.38, 1.43; C6–H18 2.41, 1.14, 1.10